Calculated reactions, lowest barriers found (electronic energies, gas phase; products apart; closed-shell steps only)

C=C(N)C(Cl)C(=O)C#N
- Cl.N#CC1=CC(=N)CO1: ΔE = 5 ± 1 kcal/mol; activation energy 54 ± 1 kcal/mol  (loss of hydrogen chloride)
- N=C1CC(=N)C(Cl)C1=O: ΔE = -4 ± 1 kcal/mol; activation energy 63 ± 1 kcal/mol
- C=C(N)/C(Cl)=C(\O)C#N: ΔE = 1 ± 1 kcal/mol; activation energy 69 ± 1 kcal/mol  ([1,3] hydrogen shift)
- C=C1NC(=N)C(=O)C1Cl: ΔE = -13 ± 1 kcal/mol; activation energy 71 ± 1 kcal/mol
- N#CC(=O)[C@]1(Cl)C[C@@H]1N: ΔE = 9 ± 1 kcal/mol; activation energy 71 ± 1 kcal/mol
- C=C(N)/C(Cl)=C(/O)C#N: ΔE = 1 ± 1 kcal/mol; activation energy 77 ± 1 kcal/mol  ([1,3] hydrogen shift)

---

C=C1CCC[C@H](Cl)[C@@H]1O
- C=C1CCC=CC1O.Cl: ΔE = 22 ± 1 kcal/mol; activation energy 55 ± 1 kcal/mol  (loss of hydrogen chloride)
- C[C@@]12CCC[C@H](Cl)[C@@H]1O2: ΔE = 9 ± 1 kcal/mol; activation energy 72 ± 1 kcal/mol
- C/C(=C\O)CC/C=C/Cl: ΔE = 23 ± 1 kcal/mol; activation energy 73 ± 1 kcal/mol
- C=C[C@H](Cl)[C@H](O)C(=C)C: ΔE = 24 ± 1 kcal/mol; activation energy 75 ± 1 kcal/mol
- C[C@]12C[C@H]1C[C@H](Cl)[C@@H]2O: ΔE = 13 ± 1 kcal/mol; activation energy 89 ± 2 kcal/mol
- C=C(C=O)CCCCCl: ΔE = 11 ± 1 kcal/mol; activation energy 92 ± 1 kcal/mol

---

CN(OC(N)CCO)[SiH2]O
- CNO[SiH2]O.N=CCCO: ΔE = 2 ± 1 kcal/mol; activation energy 31 ± 1 kcal/mol
- C=N[SiH2]O.NC(O)CCO: ΔE = -18 ± 1 kcal/mol; activation energy 52 ± 1 kcal/mol
- C/N=[SiH]/O.NC(O)CCO: ΔE = -3 ± 1 kcal/mol; activation energy 71 ± 1 kcal/mol
- C=CC(N)ON(C)[SiH2]O.O: ΔE = 14 ± 1 kcal/mol; activation energy 73 ± 1 kcal/mol  (loss of water)

---

CC1(OC(=O)Cl)CN1
- CC1=NC1.O=C(O)Cl: ΔE = 21 ± 1 kcal/mol; activation energy 28 ± 1 kcal/mol
- CC(=N)COC(=O)Cl: ΔE = -15 ± 1 kcal/mol; activation energy 46 ± 1 kcal/mol
- C/N=C(/C)OC(=O)Cl: ΔE = -14 ± 1 kcal/mol; activation energy 61 ± 1 kcal/mol
- CC1=CN1.O=C(O)Cl: ΔE = 55 ± 1 kcal/mol; activation energy 61 ± 1 kcal/mol
- C[C@]12CN1[C@@](O)(Cl)O2: ΔE = 24 ± 1 kcal/mol; activation energy 65 ± 1 kcal/mol